Calculated reactions, lowest barriers found (gas phase, electronic energies; from a machine-learned potential, ±0.7 kcal/mol)

C[C@@]12S[Si@@H](CC1=O)SN2N

| product | barrier (kcal/mol) | reaction energy (kcal/mol) | kind |
|---|---|---|---|
| C[C@@]1(N=N)S[Si@H](S)CC1=O | 18.1 | -8.0 |  |
| CC1=C(O)C[SiH](SN=N)S1 | 43.6 | 9.2 |  |
| C[C@@]12S[Si@@H](C=C1O)SN2N | 72.8 | 13.1 | [1,3] hydrogen shift |